Loss of hydrogen, calculated reaction energy (gas phase, electronic energies; products apart, ions in contact; closed-shell steps only; ±1.9 kJ/mol)

reaction energy in kJ/mol
- CC1=C(S)SCOC1 → C=C1COCSC1=S.[H][H]: +135
- CC([OH2+])B(O)O → CC(=[OH+])B(O)O.[H][H]: +102
- CC([OH2+])F → CC(=[OH+])F.[H][H]: +63
- COCO[SiH](C)C → COC1O[Si]1(C)C.[H][H]: +197
- CC1=C(N)[SiH2]PC1 → CC1=CP[SiH2]C1=N.[H][H]: +136
- CCC(CC)CO → CCC1CCOC1.[H][H]: +112